[1,5] hydrogen shift, calculated reaction energy (gas phase, no zero-point energy; closed-shell steps only; machine-learned potential, ±0.6 kcal/mol)

(reaction energy; kcal/mol)
C=C/C(O)=C(\CC)ON → C/C=C(O)\C(=C/C)ON: 1
N#CC(=C=N)/C(O)=C\S → N=C=C(C#[NH+])/C([O-])=C\S: 49
NC(=S)C1=CC1 → NC(S)=C1C=C1: 25
CC1CCC(C(=O)Cl)=N1 → CC1=N/C(=C(/O)Cl)CC1: 11